Computed activation energies (gas phase, no zero-point energy; closed-shell steps only; from a machine-learned potential)

Reactions of CC1=CCNC(C)S1
  C/C=N/C/C=C(/C)S   barrier 152 ± 3 kJ/mol
  C/C=N\C/C=C(/C)S   barrier 157 ± 2 kJ/mol
  C=CC(C)=S.CC=N   barrier 171 ± 3 kJ/mol
  C/C=N/CCC(C)=S   barrier 228 ± 3 kJ/mol
  C/C=N\CCC(C)=S   barrier 243 ± 3 kJ/mol
  C/C=C\CNC(C)=S   barrier 312 ± 2 kJ/mol
  C=CS/C(C)=C\CN   barrier 323 ± 2 kJ/mol

Reactions of BC1(S)C(=C)C1=O
  CC1=C([O-])C(=[SH+])B1   barrier 102 ± 2 kJ/mol

Reactions of SCCNCCl
  C=NCCS.Cl   barrier 121 ± 2 kJ/mol
  C=CNCCl.S   barrier 317 ± 2 kJ/mol
  C=S.CNCCl   barrier 334 ± 2 kJ/mol
  ClCN1CC1.S   barrier 347 ± 2 kJ/mol

Reactions of CON(C(=O)CO)C(O)F
  CO/N=C(/O)CO.O=CF   barrier 97 ± 3 kJ/mol
  CON(C=O)C(=O)CO.F   barrier 155 ± 3 kJ/mol
  CONC(=O)CO.O=CF   barrier 233 ± 3 kJ/mol
  C=O.OC/C(O)=N/C(O)F   barrier 240 ± 3 kJ/mol

Reactions of C#C/C(C=S)=C(/C)O
  CC(=O)c1ccsc1   barrier 70 ± 2 kJ/mol
  C#C/C(=C/S)C(=C)O   barrier 126 ± 2 kJ/mol
  C=C1SC=C1C(C)=O   barrier 141 ± 2 kJ/mol
  C=C=C(C=S)C(C)=O   barrier 152 ± 2 kJ/mol

Reactions of C=C1CC(C2NC2C)[BH2-][NH+]1C
  B[C@@H](C/C(C)=N\C)[C@H]1N[C@@H]1C   barrier 342 ± 3 kJ/mol
  C=C1CC[BH2-][NH+]1C.CC1C=N1   barrier 430 ± 3 kJ/mol

Reactions of CNC1CC1=O
  C=C([O-])/C=[NH+]/C   barrier 30 ± 2 kJ/mol
  C=C1OC1NC   barrier 46 ± 2 kJ/mol
  C=CNC.[C-]#[O+]   barrier 143 ± 2 kJ/mol
  CN[C]CC=O   barrier 218 ± 2 kJ/mol

Reactions of CC1=N[C@@H]2ON[C@]12PCl
  CC1=C(PCl)NOC=N1   barrier 91 ± 3 kJ/mol
  CC#N.N=C(C=O)PCl   barrier 129 ± 9 kJ/mol
  CC1=[N+]=CC1(N[O-])PCl   barrier 173 ± 9 kJ/mol
  CC1=NC=C1PCl.N=O   barrier 221 ± 3 kJ/mol

Reactions of CN1CSCN1C
  CN(C)N(C)C=S   barrier 293 ± 2 kJ/mol
  C=NCSCNC   barrier 296 ± 2 kJ/mol
  CN1[CH-]SC[NH+]1C   barrier 309 ± 2 kJ/mol

Reactions of C=C1C=C=C(N=O)CC1N
  C=C1C=C2/C(=N/O)[C@@H]2[C@@H]1N   barrier 138 ± 9 kJ/mol
  N[C@@H]1CC2=NOC[C@@]13C=C23   barrier 167 ± 9 kJ/mol

Reactions of CCC1=N[C@@](N)(Cl)[C@H](N)N1
  CCC1=N[C@@](N)(Cl)[C@H]([NH3+])[N-]1   barrier 182 ± 3 kJ/mol
  CCC(=N)NC(N)C(=N)Cl   barrier 223 ± 3 kJ/mol

Reactions of CC(C)(Cl)C1=CCCO1
  CC(C)(Cl)C(=O)C1CC1   barrier 249 ± 3 kJ/mol
  CC(CCl)C1=CCCO1   barrier 280 ± 3 kJ/mol
  C/C=C\C(=O)C(C)(C)Cl   barrier 285 ± 3 kJ/mol